Isomers, calculated energies in kcal/mol (gas phase, electronic energies; best shapes found; ±0.7 kcal/mol)

C=C=C1O[C@H](O)O[C@@H]1N  0.0
C=C=C(OC=O)C(N)O  0.2
C=C=C1O[C@H](O)N[C@@H]1O  0.9

O=C(CC(F)(F)F)c1ccc(C(F)(F)F)cc1  0.0
FC(F)(F)c1ccc([C@H]2O[C@@H]2C(F)(F)F)cc1  25.9
O=C(/C=C1/C=CC(C(F)(F)F)=CC1)C(F)(F)F  31.3

O=C(CCCl)c1cccs1  0.0
O=C(CCl)Cc1cccs1  5.6
O=C(/C=C1\CC=CS1)CCl  19.0
ClC[C@H]1O[C@@H]1c1cccs1  29.1

N=CC(N)(N)CC(N)=O  0.0
NC1N=C(O)CC1(N)N  0.2
N=C1CC(N)(N)C(N)O1  4.1
N=CC(N)(N)CC(=N)O  12.4

CC[C@]1(F)OC=C(C)[C@@H]1F  0.0
CC/C(F)=C(\F)CC(C)=O  8.9
CC/C(F)=C(\F)C(C)C=O  15.7
CC/C(F)=C(F)/C(C)=C\O  18.7
CC/C(F)=C(F)/C(C)=C/O  20.6

CC1S/C1=C(\Cl)C=C=C=O  0.0
CCC(=S)C(Cl)=C=C=C=O  1.3
O=C=C=CC1(Cl)CCC1=S  2.7
C/C=C(\S)C(Cl)=C=C=C=O  5.4